Easiest calculated reactions found for Fc1ccccc1, by partner (electronic energies, gas phase; relative to separate molecules; machine-learned potential, ±0.7 kcal/mol)

| partner | products | barrier (kcal/mol) | reaction energy (kcal/mol) |
|---|---|---|---|
| phosphaethene | F[C@]12C=C[C@H](C=C1)PC2 | 19.0 | -8.3 |
| dimethylborane | CB(C)C1C=CC(F)=CC1 | 22.7 | 2.6 |
| 1,3-butadiene | C=C[C@@H]1C[C@]2(F)C=C[C@H]1C=C2 | 35.3 | 3.5 |
| hydroxyborane | OB[C@@H]1C=CC=C[C@H]1F | 36.8 | -0.1 |
| vinyl alcohol | O[C@@H]1C[C@]2(F)C=C[C@H]1C=C2 | 38.1 | 1.8 |
| methyl vinyl ether | CO[C@@H]1C[C@H]2C=C[C@]1(F)C=C2 | 39.2 | 4.2 |